Loss of ethylene: 10 computed examples (gas phase, electronic energies; products apart; closed-shell steps only; from a machine-learned potential)

(barrier, reaction energy; kcal/mol)
C=C(C=O)OCC → C=C.CC(=O)C=O: 50.2 ± 0.3, 11.3 ± 0.3
CCOC(=N)PC → C=C.CPC(N)=O: 52.0 ± 0.5, 6.0 ± 0.5
CCC(=C=C=C(C)C)CC → C=C.CCC#CC=C(C)C: 52.1 ± 0.5, 17.9 ± 0.4
C#CC(C)(CC)C(C)=C=O → C=C.C=C=C(C)C(C)=C=O: 55.6 ± 0.4, 20.8 ± 0.5
CCC(N)(C#CN)CO → C=C.NC=C=C(N)CO: 57.9 ± 0.6, 23.1 ± 0.7
C=C(PF)C(S)(CC)CF → C/C(PF)=C(/S)CF.C=C: 58.1 ± 0.7, 24.9 ± 0.7
CCC1CN=CC(F)=N1 → C=C.FC1C=NCC=N1: 63.7 ± 0.7, 33.3 ± 0.6
C=CC(F)(CC)OSCO → C/C=C(/F)OSCO.C=C: 66.5 ± 0.7, 32.6 ± 0.7
CCB(C)C(CC)N=C=O → C=C.CCB(C)/C=N/C=O: 68.1 ± 0.7, 46.3 ± 0.7
CCOC(OC)OC=N → C=C.COC(O)OC=N: 73.8 ± 0.6, 14.8 ± 0.6